Reactions found by calculation (electronic energies, gas phase; products apart; closed-shell steps only)

reactant: CC[C@H]1C[NH:1][C@@H:2]([CH3:3])[C@@H]1C
product: CC[C@H]1C[N:1]=[CH:2][C@@H]1C.[CH4:3]
bonds: broken N1–H4, C2–C3; formed C3–H4
barrier: 82 ± 2 kcal/mol
reaction energy: 11 ± 1 kcal/mol